Calculated reaction energies (gas phase, no zero-point energy; reactants and products apart; closed-shell steps only)

reaction, reaction energy (kJ/mol)
CC[Si@H]1CNC[C@H]1CN>>C=C1CNC[SiH]1CC.N  57 ± 3
CC[Si@H]1CNC[C@H]1CN>>CC[Si@@]1(C)NC[C@H]1CN  -75 ± 3
CC[Si@H]1CNC[C@H]1CN>>C=C.NCC1CNC[SiH2]1  138 ± 3
CC[Si@H]1CNC[C@H]1CN>>C=N.CC[SiH]1CCNC1  86 ± 3
CC[Si@H]1CNC[C@H]1CN>>CC[Si@H]1CNCC[C@H]1N  -10 ± 3
CC[Si@H]1CNC[C@H]1CN>>C[Si@H]1CNC[C@@H](CN)C1  -33 ± 3
CC1=C=NC(=C=O)N=C1>>C/C(C#N)=C/N=C=C=O  -68 ± 9
CC1=C=NC(=C=O)N=C1>>CC1=C2N=C3C(=O)N3C12  216 ± 9
CC1=C=NC(=C=O)N=C1>>C#N.CC#CN=C=C=O  132 ± 9
C/C(N)=C(/N)Cl.C=CC(=S)C=N>>C[C@H](C(=S)C=N)[C@](C)(N)C(=N)Cl  -94 ± 4
C/C(N)=C(/N)Cl.C=CC(=S)C=N>>C=C[C@](S)(C=N)[C@@](C)(N)C(=N)Cl  -54 ± 4
C/C(N)=C(/N)Cl.C=CC(=S)C=N>>C/C=C(/S)C=N.C=C(N)C(=N)Cl  -9 ± 4
C=C1OC2=C1N(C#CC)C2Cl>>C=C1OC(=C\Cl)/C1=N/C#CC  -303 ± 3
C=C1OC2=C1N(C#CC)C2Cl>>C=C=C1C(=O)C(Cl)N1C#CC  -273 ± 3
C=C1OC2=C1N(C#CC)C2Cl>>CC#CN1C=C2OC(CCl)=C21  84 ± 3
C=C1OC2=C1N(C#CC)C2Cl>>C=C=O.CC#C[N+]12[C-]=C1C2Cl  165 ± 3
CC(OCS)C(=N)O>>CC(OCS)C(N)=O  -52 ± 2
CC(OCS)C(=N)O>>C=S.CC(O)C(=N)O  76 ± 2
CC(OCS)C(=N)O>>CC(C#N)OCS.O  47 ± 2
CC(OCS)C(=N)O>>CCOCS.N=C=O  23 ± 2
FC1(F)COC1(Cl)Br>>O=C(Cl)C(F)(F)CBr  -109 ± 2
FC1(F)COC1(Cl)Br>>C=C(F)F.O=C(Cl)Br  -6 ± 2
FC1(F)COC1(Cl)Br>>O=C(Br)C(F)(F)CCl  -103 ± 2
FC1(F)COC1(Cl)Br>>F[C@@]1(Br)CO[C@]1(F)Cl  1 ± 2
FC1(F)COC1(Cl)Br>>F.FC1=COC1(Cl)Br  139 ± 2
FC1CC(=S)C(=S)C1>>F[C@@H]1C[C@]23S[C@@]2(C1)S3  126 ± 2
FC1CC(=S)C(=S)C1>>F.S=C1C=CCC1=S  31 ± 2
FC1CC(=S)C(=S)C1>>FC1C=C(S)C(=S)C1  -29 ± 2
FC1CC(=S)C(=S)C1>>C=CCC(=S)C(F)=S  77 ± 2
FC1CC(=S)C(=S)C1>>F[C@H]1C=C2S[C@@]2(S)C1  169 ± 2
FC1CC(=S)C(=S)C1>>FC1CCC(=S)C1=S  14 ± 2
COC#CCCC(C)C>>C=C(C)C.C=C=COC  63 ± 2
COC#CCCC(C)C>>CO/C=C1\CC1C(C)C  -26 ± 2
C/C=C/C(C)C.CN(Br)CCl>>CC(C)[C@H]([C@@H](C)Br)N(C)CCl  -153 ± 3
C/C=C/C(C)C.CN(Br)CCl>>CC(C)CC(C)CN(Br)CCl  -76 ± 3
CPC(C)=C=O.SC1=NCC1>>C/P=C(\C)C(=O)C1(S)CCN1  -77 ± 3
CPC(C)=C=O.SC1=NCC1>>CPC(C)(C=O)N1CCC1=S  -136 ± 3
CPC(C)=C=O.SC1=NCC1>>CP[C@H](C)C(=O)[C@@]1(S)CC=N1  -90 ± 3
CPC(C)=C=O.SC1=NCC1>>CP[C@](C)(C=O)[C@@]1(S)CC=N1  -64 ± 3
CPC(C)=C=O.SC1=NCC1>>CPC(C)(C=O)N1CC=C1S  -19 ± 3
N=C(C=O)CCl>>N[C]CCl.[C-]#[O+]  127 ± 2
N=C(C=O)CCl>>ClC[C@]12N[C@H]1O2  281 ± 2
N=C(C=O)CCl>>Cl.O=CC1=NC1  189 ± 2
N=C(C=O)CCl>>N=C(Cl)CC=O  -11 ± 2
N=C(C=O)CCl>>CCl.N#CC=O  70 ± 2
S=C(Cl)OC1=CCCC1>>O=C1CCCC1C(=S)Cl  -66 ± 3
S=C(Cl)OC1=CCCC1>>Cl[C@H]1OC2=CCC[C@@H]2S1  -25 ± 3
S=C(Cl)OC1=CCCC1>>C1#CCCC1.O=C(S)Cl  343 ± 3
S=C(Cl)OC1=CCCC1>>C1=CCCC=1.O=C(S)Cl  306 ± 9
S=C(Cl)OC1=CCCC1>>C1=CCC=C1.O=C(S)Cl  8 ± 3